Loss of chloromethane, calculated barrier (gas phase, no zero-point energy; closed-shell steps only)

(barrier; kcal/mol)
NCCCl>>C=N.CCl  83.9 ± 2.0
NC(CCl)Cc1ccccc1>>CCl.N=CCc1ccccc1  89.2 ± 0.8
CC(=O)/N=C(/C)Cl>>CCl.[C-]#[N+]C(C)=O  100.9 ± 0.5
NC(F)CCl>>CCl.N=CF  108.1 ± 0.4
CC(=O)C(N)CCl>>CC(=O)C=N.CCl  108.2 ± 0.5
NCCCCl>>C=CN.CCl  111.3 ± 0.4